Addition, calculated barrier and reaction energy (electronic energies, gas phase; relative to separate molecules; closed-shell steps only; from a machine-learned potential, ±0.7 kcal/mol)

barrier, reaction energy in kcal/mol
O=CC(=O)O.c1c[nH]cn1 → O=C=C(O)OC1CN=CN1: 65, 42
BO.FCc1ccco1 → OBC1(CF)C=CCO1: 36, -12
BO.c1coc(C2CC2)c1 → BOC1(C2CC2)CC=CO1: 50, -1
CC(=O)O.NC=O → CC(O)(O)OC=N: 24, 11
CS.O=CS → CSC(O)S: 38, -8
C=CO.CSc1ccco1 → CSC1(/C=C/O)C=CCO1: 57, -6